Calculated reaction energies (electronic energies, gas phase; products apart; machine-learned potential)

Cc1ccc(C=C=CS(C)=O)cc1

| product | reaction energy (kcal/mol) |
|---|---|
| C#CC(OSC)c1ccc(C)cc1 | 8.7 ± 0.9 |
| C#CCc1ccc(C)cc1.C=S=O | 20.2 ± 0.9 |

CC(=O)OC=C=COC(C)=O

| product | reaction energy (kcal/mol) |
|---|---|
| C#CC(OC(C)=O)OC(C)=O | -2.1 ± 0.4 |
| C=C=O.CC(=O)O/C=C/C=O | 8.0 ± 0.4 |
| C=C=O.CC(=O)OC=C=CO | 35.5 ± 0.5 |
| CC(=O)OC#CC=O.CC=O | 39.2 ± 0.4 |
| C=C(O)OC=C=COC(C)=O | 27.6 ± 0.4 |